[1,3] hydrogen shift, calculated (gas phase, no zero-point energy; closed-shell steps only)

(reaction energy, barrier; kcal/mol)
- C#CCc1cc(N)no1 → C#CCc1cc(=N)[nH]o1: 19.3 ± 0.6, 64.4 ± 0.6
- CC(C)(C)c1cc(CCl)on1 → CC(C)(C)C1=C/C(=C\Cl)[OH+][N-]1: 71.1 ± 0.8, 94.8 ± 0.8
- C/N=N/C1CC(C)=C1O → C=NNC1CC(C)=C1O: 3.0 ± 0.6, 69.2 ± 0.6
- Nc1cc(O)no1 → Nc1cc(=O)[nH]o1: 1.9 ± 0.5, 51.9 ± 0.5
- CN(S)CC(C)(N)S → CN(S)[CH-]C(C)([NH3+])S: 59.5 ± 0.6, 66.8 ± 0.6
- CC(=O)Nc1cc(C(N)=O)on1 → C/C(O)=N\c1cc(C(N)=O)on1: 10.1 ± 0.8, 43.1 ± 0.8
- CCNC(C#N)C(C)=O → C=C(O)C(C#N)NCC: 8.5 ± 0.6, 72.7 ± 0.6
- N/C(Cl)=C/N(N)CO → N/C(Cl)=[C-]/N([NH3+])CO: 59.7 ± 0.6, 61.8 ± 0.6
- CC(=O)Nc1cc(C(=O)O)on1 → CC(=O)/N=c1\cc(C(=O)O)o[nH]1: 23.3 ± 0.8, 64.4 ± 0.8
- CS(=O)c1cc(S(C)(=O)=O)on1 → C=S(=O)(O)c1cc(S(C)=O)no1: 45.9 ± 0.8, 64.8 ± 0.8
- NC(=O)c1ccno1 → N=C(O)c1ccno1: 12.2 ± 0.6, 47.8 ± 0.6
- CC(C)(C)c1cc(O)on1 → CC(C)(C)C1=NOC(=O)C1: -5.4 ± 0.7, 67.9 ± 0.7
- C=CCCCC(=C)N → C=CCC/C=C(/[CH2-])[NH3+]: 65.4 ± 0.6, 79.3 ± 0.6
- CC#CCC(N)=O → CC#C/C=C(\N)O: 17.8 ± 0.5, 62.2 ± 0.5
- NC(=O)CC1CO1 → N/C(O)=C\C1CO1: 22.2 ± 0.5, 64.2 ± 0.5
- C=Cc1cc(N)no1 → C=Cc1cc(=N)[nH]o1: 19.3 ± 0.6, 64.4 ± 0.6
- CC(=O)Cc1cc(CF)on1 → C/C(O)=C/c1cc(CF)on1: 6.8 ± 0.8, 67.2 ± 0.8
- C/C=N/CC(C)=N → C=CNCC(C)=N: 5.5 ± 0.5, 68.6 ± 0.5
- CCCC(N)=O → CCCC(=N)O: 11.2 ± 0.4, 45.3 ± 0.4
- CC[C@@H](C)[C@@](N)(S)C(C)C → CC[C@@H](C)[C@@]([NH3+])([S-])C(C)C: 17.1 ± 0.7, 31.4 ± 0.7
- CC(C)c1ccno1 → CC(C)=C1C=C[N-][OH+]1: 71.4 ± 0.6, 101.7 ± 0.6
- NC(=O)CC(=O)O → NC(=O)C=C(O)O: 8.7 ± 0.5, 70.5 ± 0.5
- COC(=O)CC(N)=O → COC(=O)CC(=N)O: 13.0 ± 0.6, 47.0 ± 0.6
- CC/C(F)=C1/NC(=S)C1=O → CC/C(F)=C1/N=C(S)C1=O: 10.4 ± 0.7, 49.5 ± 0.7
- CS(=O)CC(N)=O → C[S+](O)/C=C(/N)[O-]: 19.4 ± 0.5, 48.7 ± 0.5